Lowest calculated barriers found (electronic energies, gas phase; relative to the pair in contact; products in contact; closed-shell steps only; machine-learned potential)

reaction, barrier, reaction energy (kJ/mol)
CC(=O)C1C=CCC1.C[S-] >> C/C([O-])=C1/C=CCC1.CS  47 ± 3  30 ± 3
CC(=O)C1C=CCC1.C[S-] >> CC(C)=O.[S-]C1C=CCC1  225 ± 3  -19 ± 3
CC(=O)C1C=CCC1.C[S-] >> [CH2-]C(/C=C\CSC)C(C)=O  280 ± 3  198 ± 3
CC(=O)C1C=CCC1.C[S-] >> CSCC/C=C\C=C(\C)[O-]  284 ± 3  12 ± 3
FC1C=CCC1.[Cl-] >> ClC1C=CCC1.[F-]  142 ± 2  113 ± 2
FC1C=CCC1.[Cl-] >> C=C/C=C\CCl.[F-]  297 ± 2  196 ± 2
FC1C=CCC1.[Cl-] >> C=CC(Cl)C=C.[F-]  349 ± 2  188 ± 2
C1=CC(C2CC2)CC1.[Cl-] >> [CH2-]C[C@H](Cl)[C@@H]1C=CCC1  327 ± 9  247 ± 9
C1=CC(C2CC2)CC1.[Cl-] >> [CH2-][C@H](CCl)[C@H]1C=CCC1  332 ± 9  258 ± 3
C#CC1C=CCC1.C[O-] >> CO.[CH-]=C=C1C=CCC1  2 ± 2  -34 ± 2
C#CC1C=CCC1.C[O-] >> C#CC1C=[C-]CC1.CO  42 ± 2  39 ± 2
C#CC1C=CCC1.C[O-] >> C#CC1[C-]=CCC1.CO  43 ± 2  41 ± 2
C#CC1C=CCC1.C[O-] >> C#CC1C=C[CH-]C1.CO  48 ± 2  36 ± 2
C#CC1C=CCC1.C[O-] >> [CH-]=C(OC)C1C=CCC1  48 ± 2  -11 ± 2
COC(=O)C1C=CCC1.O=[N+]=O >> COC(=O)[C@H]1CC=C[C@H]1[N+](=O)O  22 ± 4  -128 ± 4
C1=CC(c2ccncc2)CC1.[Cl-] >> ClCC/C=C\C=C1C=C[N-]C=C1  205 ± 4  117 ± 4
C1=CC(c2ccncc2)CC1.[Cl-] >> Cl/C=C/CCC=C1C=C[N-]C=C1  290 ± 4  188 ± 4
C1=CC(c2ccncc2)CC1.[Cl-] >> ClC1C=CCC1.[c-]1ccncc1  298 ± 4  280 ± 4
C1=CC(c2ccncc2)CC1.[Cl-] >> [CH2-]CC(Cl)/C=C/c1ccncc1  316 ± 4  313 ± 9
C1=CC(c2ccncc2)CC1.[Cl-] >> [CH-]=CCCC(Cl)c1ccncc1  331 ± 4  296 ± 4